Computed reactions, easiest found (gas phase, electronic energies; products apart, ions in contact; closed-shell steps only)

Start: C[C@]12C[C@H]1NCN2C#CCl
* C=N[C@@H]1C[C@]1(C)N=C=CCl, Ea = 39.3 ± 0.8 kcal/mol   ΔE = -9.4 ± 0.7 kcal/mol
* CC1=CC1NCN=C=CCl, Ea = 55.0 ± 0.7 kcal/mol   ΔE = 16.4 ± 0.7 kcal/mol
* C[C@@]12[C@H]3[C@@H](Cl)[C]N1CN[C@H]32, Ea = 62.0 ± 0.7 kcal/mol   ΔE = 9.9 ± 0.7 kcal/mol
* CC1(C)C=NCN1C#CCl, Ea = 87.3 ± 0.7 kcal/mol   ΔE = -19.1 ± 0.7 kcal/mol


Start: N=C1CON[C@]12C[C@@H](N)O2
* C=CN.N=C1CONC1=O, Ea = 35.0 ± 0.7 kcal/mol   ΔE = 2.1 ± 0.7 kcal/mol
* C=C1NOCC1=N.NC=O, Ea = 37.0 ± 0.7 kcal/mol   ΔE = -2.9 ± 0.7 kcal/mol
* CON[C@@]1(C#N)C[C@@H](N)O1, Ea = 98.2 ± 0.7 kcal/mol   ΔE = 3.1 ± 0.7 kcal/mol


Start: CC(=N)[Si-](C)(C)(C)OO
* CC(=N)[O-].C[Si](C)(C)O, Ea = 13.3 ± 0.7 kcal/mol   ΔE = -115.1 ± 0.6 kcal/mol
* CC=N.C[Si-]1(C)(C)OO1, Ea = 13.6 ± 0.7 kcal/mol   ΔE = -23.5 ± 0.7 kcal/mol
* CC(=[N-])[Si](C)(C)C.OO, Ea = 21.0 ± 0.7 kcal/mol   ΔE = 19.2 ± 0.7 kcal/mol
* CO[Si-](C)(C)(O)C(C)=N, Ea = 22.6 ± 0.7 kcal/mol   ΔE = -81.6 ± 0.6 kcal/mol
* C=C([NH-])[Si](C)(C)C.OO, Ea = 26.3 ± 0.7 kcal/mol   ΔE = 12.0 ± 0.7 kcal/mol
* C=[Si-](C)(C)C(C)=N.OO, Ea = 28.9 ± 0.6 kcal/mol   ΔE = 26.3 ± 0.6 kcal/mol


Start: C/C=C(/C)OCNO
* C=NO.CCC(C)=O, Ea = 30.5 ± 0.6 kcal/mol   ΔE = -7.8 ± 0.6 kcal/mol
* C/C=C(/C)O.C=NO, Ea = 52.5 ± 0.6 kcal/mol   ΔE = 2.7 ± 0.6 kcal/mol


Start: CNC1=C(CN)C1
* C=C(/C=C\N)NC, Ea = 39.8 ± 0.5 kcal/mol   ΔE = -41.1 ± 0.5 kcal/mol
* C=C1C/C1=N\C.N, Ea = 40.4 ± 0.5 kcal/mol   ΔE = 8.5 ± 0.5 kcal/mol
* C=C1C=C1NC.N, Ea = 70.7 ± 0.5 kcal/mol   ΔE = 12.3 ± 0.5 kcal/mol
* CN=C=C(C)CN, Ea = 73.5 ± 0.5 kcal/mol   ΔE = -27.2 ± 0.5 kcal/mol


Start: C[C@H]1C[C@@](C)(N)[C@@H]1CO
* C/C=C/CO.C=C(C)N, Ea = 65.0 ± 2.1 kcal/mol   ΔE = 17.8 ± 0.6 kcal/mol
* CC1=C(CO)C(C)C1.N, Ea = 71.1 ± 0.7 kcal/mol   ΔE = 18.1 ± 0.6 kcal/mol
* C/C(N)=C\CO.C=CC, Ea = 71.8 ± 2.1 kcal/mol   ΔE = 19.4 ± 0.6 kcal/mol
* C=C1[C@@H](C)C[C@@]1(C)N.O, Ea = 74.8 ± 0.6 kcal/mol   ΔE = 11.5 ± 0.6 kcal/mol
* C=O.C[C@@H]1C[C@](C)(N)C1, Ea = 91.2 ± 0.6 kcal/mol   ΔE = 19.9 ± 0.6 kcal/mol


Start: C[C@]1(C=S)CC[C@@H]1N
* C/C(=C\S)CCC=N, Ea = 23.4 ± 0.6 kcal/mol   ΔE = -4.8 ± 0.6 kcal/mol
* C/C(=C/S)C/C=C\N, Ea = 34.0 ± 0.6 kcal/mol   ΔE = -5.8 ± 0.6 kcal/mol
* CC1(C[S-])CCC1=[NH2+], Ea = 48.8 ± 0.6 kcal/mol   ΔE = 33.6 ± 0.6 kcal/mol
* C=S.CC1=CCC1N, Ea = 64.5 ± 0.6 kcal/mol   ΔE = 33.8 ± 0.6 kcal/mol
* C=C1CCC1N.C=S, Ea = 70.6 ± 2.1 kcal/mol   ΔE = 33.8 ± 0.6 kcal/mol
* CC(C=S)CCC=N, Ea = 76.3 ± 0.6 kcal/mol   ΔE = -4.7 ± 0.6 kcal/mol
* CC1(C=S)C=CC1.N, Ea = 77.4 ± 0.6 kcal/mol   ΔE = 24.4 ± 0.6 kcal/mol
* CCC(C)(C=N)C=S, Ea = 93.0 ± 0.6 kcal/mol   ΔE = -4.4 ± 0.6 kcal/mol


Start: [BH3-][N+]#C/C=C/S(C)(=O)=O
* CS(=O)(=O)/C=C/C1=[NH+][BH2-]1, Ea = 43.7 ± 0.6 kcal/mol   ΔE = 5.3 ± 0.6 kcal/mol
* BN[C]/C=C/S(C)(=O)=O, Ea = 48.7 ± 0.6 kcal/mol   ΔE = 16.5 ± 0.6 kcal/mol
* [BH3-][N+]#CCC1CS1(=O)=O, Ea = 85.0 ± 2.1 kcal/mol   ΔE = 15.3 ± 0.7 kcal/mol


Start: CC(C)=C(CN)C1(C)CC1
* C=C(C)/C(CN)=C(\C)CC, Ea = 67.6 ± 0.7 kcal/mol   ΔE = -7.1 ± 0.7 kcal/mol
* C=C(CC)C(CN)=C(C)C, Ea = 75.8 ± 2.1 kcal/mol   ΔE = -5.9 ± 0.7 kcal/mol


Start: C=C(N)/C(CC)=C(\C)CS
* C=C(CS)/C(CC)=C(\C)N, Ea = 38.4 ± 0.7 kcal/mol   ΔE = 0.5 ± 0.7 kcal/mol
* CC/C(=C(\C)N)C1(C)CS1, Ea = 50.1 ± 0.7 kcal/mol   ΔE = -4.2 ± 0.7 kcal/mol
* C=C(C)/C(=C\C)C(=C)N.S, Ea = 56.6 ± 0.8 kcal/mol   ΔE = 17.7 ± 0.7 kcal/mol
* CC[C@]1([C@@H](C)CS)CC1=N, Ea = 69.1 ± 2.1 kcal/mol   ΔE = 19.6 ± 0.7 kcal/mol
* C=C(N)/C(=C\C)CC.C=S, Ea = 78.8 ± 0.7 kcal/mol   ΔE = 27.3 ± 0.7 kcal/mol
* C.C=C(N)C(=C)/C(C)=C\S, Ea = 83.8 ± 0.7 kcal/mol   ΔE = 15.8 ± 0.7 kcal/mol


Start: CC1=NC(=N)OC(C)N1C
* C/N=C(\C)N=C=N.CC=O, Ea = 48.4 ± 0.7 kcal/mol   ΔE = 38.1 ± 0.7 kcal/mol
* C=CN(C)/C(C)=N\C(N)=O, Ea = 54.2 ± 0.7 kcal/mol   ΔE = -1.3 ± 0.7 kcal/mol
* C=C1NC(=N)OC(C)N1C, Ea = 62.1 ± 0.7 kcal/mol   ΔE = 6.0 ± 0.7 kcal/mol
* C=[N+]1[C-](C)N=C(N)OC1C, Ea = 92.4 ± 0.7 kcal/mol   ΔE = 31.9 ± 0.7 kcal/mol


Start: C[C@H](O)[C@H](N)[C@@](C)(N)F
* C[C-](O)[C@H]([NH3+])[C@@](C)(N)F, Ea = 71.4 ± 0.6 kcal/mol   ΔE = 67.3 ± 0.6 kcal/mol
* C=C[C@H](N)[C@@](C)(N)F.O, Ea = 77.7 ± 0.6 kcal/mol   ΔE = 13.7 ± 0.6 kcal/mol
* C=C(F)[C@@H](N)[C@H](C)O.N, Ea = 83.5 ± 0.6 kcal/mol   ΔE = 26.3 ± 0.6 kcal/mol
* CC(N)(F)CN.CC=O, Ea = 98.6 ± 0.6 kcal/mol   ΔE = 13.9 ± 0.6 kcal/mol
* C[C@H](O)[C@@H](C)C(N)(N)F, Ea = 119.3 ± 0.6 kcal/mol   ΔE = -5.4 ± 0.6 kcal/mol